Isomers by computed energy, kJ/mol (electronic energies, gas phase; best shapes found; from a machine-learned potential)

CC(=O)OC(=S)Cl < O=COCC(=S)Cl < O=CCOC(=S)Cl < O=C(Cl)SC1CO1 < C=COSC(=O)Cl < S=C(Cl)OC1CO1
0, 15 ± 2, 65 ± 2, 82 ± 2, 93 ± 2, 142 ± 2

---

CSc1cccc(CO)c1 < CSC1=CC2(CC=C1)CO2 < CSC1=CCC=C2COC21
0, 168 ± 3, 213 ± 3

---

COC1=NSC(C)C1 < COC1=NSCCC1 < C=CC/C(=N\S)OC < C=CC/C(=[NH+]\[S-])OC < COC1=CCC[SH]=N1
0, 3 ± 2, 97 ± 2, 140 ± 2, 194 ± 2

---

O=C1C(Br)=C2CCCCC12F < O=C=C(Br)C1=C(F)CCCC1 < O=C/C(Br)=C1/CC[C@@H]2C[C@]12F
0, 19 ± 3, 54 ± 3

---

BrCC1=CSNC=C1 < BrCC1=C[C@@H]2NS[C@H]12 < S=NC1C=C(CBr)C1
0, 122 ± 2, 157 ± 9

---

N#Cc1cccc(CC(N)=O)c1 < N#Cc1cccc(CC(=N)O)c1 < N#C[C@@H]1C=CC=C2CC(=O)N[C@H]21 < N#CC1=C[C@@H]2CC(=O)N[C@H]2C=C1
0, 45 ± 4, 97 ± 4, 116 ± 4

---

C=CC[C@@H]1NC[C@@H](C)N1SC < CSN1[C@H](C)CN2[C@H]1C[C@@H]2C < C=CCC(N=C)N(CC)SC
0, 19 ± 3, 75 ± 3

---

CCC1(C)[NH2+][BH-]1C(=O)S < CCC1(C)[NH2+][BH-]1C(O)=S < CC(N)CC[BH-]1[S+]=C1O < CCC(C)(N)[BH-](O)C#[S+]
0, 3 ± 3, 87 ± 3, 94 ± 3

---

C/C=C(\Cl)C#CC(=O)C#N < CC1C(Cl)=C=C1C(=O)C#N < CC1C([C]Cl)=C1C(=O)C#N
0, 237 ± 9, 257 ± 3

---

CNC1(C(C)C)COCNO1 < C/N=C(/COCNO)C(C)C < CN/C(=C\OCNO)C(C)C
0, 27 ± 3, 49 ± 3